Computed reactions and their energies (gas phase, electronic energies; relative to separate molecules; products apart, ions in contact; closed-shell steps only; ±0.6 kcal/mol)

reactant: CC1(N)OCC(=C=N)O1
product: CC(=N)OCC(=O)C=N
reaction energy: -19 kcal/mol

reactant: CC1(N)OCC(=C=N)O1
product: CC(=N)OCC(O)=C=N
reaction energy: -2 kcal/mol

reactant: CC1(N)OCC(=C=N)O1
product: CC(=N)OC(=C=N)CO
reaction energy: +2 kcal/mol

reactant: CC1(N)OCC(=C=N)O1
product: C=C(N)OCC(=O)C=N
reaction energy: -7 kcal/mol

reactant: CC1(N)OCC(=C=N)O1
product: C=C(N)OC(=C=N)CO
reaction energy: +17 kcal/mol

reactant: C=C1OC12CC2.CPC(N)S
product: CP[C@@H](N)S[C@]1(C)OC12CC2
reaction energy: -35 kcal/mol

reactant: C=C1SCCS1.CCC(O)(Cl)Br
product: CCC(Cl)(Br)OCC1SCCS1
reaction energy: -12 kcal/mol

reactant: CNP(N)CBr.O/C(F)=C(/O)S
product: CNP(CBr)[NH2+]C(O)(F)[C-](O)S
reaction energy: +26 kcal/mol

reactant: CNP(N)CBr.O/C(F)=C(/O)S
product: CN[PH](=[NH2+])CBr.O/C(F)=C(/O)[S-]
reaction energy: +3 kcal/mol

reactant: CC(=O)C1(F)C=C1C
product: CC(=O)C1=CC1(C)F
reaction energy: +4 kcal/mol

reactant: CC(=O)C1(F)C=C1C
product: C=C=C/C(F)=C(/C)O
reaction energy: +1 kcal/mol

reactant: CC(=O)C1(F)C=C1C
product: C=C(O)C1(F)C=C1C
reaction energy: +12 kcal/mol

reactant: CC1=CN(C)C1.COC=N
product: C=C1CN(C)[C@@H]1[C@@H](N)OC
reaction energy: -15 kcal/mol

reactant: C[OH+]C(C)(C)CO
product: C=C(C)CO.C[OH2+]
reaction energy: +9 kcal/mol

reactant: C[OH+]C(C)(C)CO
product: CC/C(C)=[O+]/C.O
reaction energy: -10 kcal/mol

reactant: C[OH+]C(C)(C)CO
product: C[O+]1CC1(C)C.O
reaction energy: +17 kcal/mol

reactant: CC(=O)C(C)SN=N
product: CC(=O)C(C)S.N#N
reaction energy: -57 kcal/mol

reactant: CC(=O)C(C)SN=N
product: CC=O.CC=S.N#N
reaction energy: -28 kcal/mol

reactant: CC(=O)C(C)SN=N
product: C/C(O)=C(/C)SN=N
reaction energy: +9 kcal/mol

reactant: CC(=O)C(C)SN=N
product: C/C=C(\C)ONN=S
reaction energy: +54 kcal/mol